Calculated start, saddle point and product (gas phase, electronic energies; machine-learned potential, ±3 kJ/mol)

N#CC(=S)C1COC=C1[SiH3] → SC1=C=N[SiH2]C2=COCC12

Start (Å)
N 0.066 2.642 2.197
C 0.625 1.948 1.455
C 1.288 1.033 0.563
S 2.543 1.542 -0.325
C 0.659 -0.348 0.543
C 1.477 -1.424 -0.176
O 0.867 -1.612 -1.468
C -0.342 -1.010 -1.411
C -0.612 -0.292 -0.311
Si -2.218 0.569 0.005
H 0.442 -0.627 1.574
H 1.418 -2.371 0.358
H 2.515 -1.142 -0.333
H -0.967 -1.176 -2.276
H -2.090 2.035 -0.080
H -2.718 0.218 1.349
H -3.162 0.097 -1.026

Saddle point (Å), 216 kJ/mol above the start
N -0.678 2.068 1.961
C 0.354 1.565 1.679
C 1.209 0.877 0.831
S 1.314 1.848 -0.558
C 0.685 -0.541 0.697
C 1.470 -1.490 -0.206
O 0.490 -2.146 -1.049
C -0.624 -1.391 -0.998
C -0.666 -0.439 -0.051
Si -1.749 1.034 -0.055
H 0.541 -0.958 1.694
H 2.010 -2.262 0.333
H 2.148 -0.940 -0.858
H -1.373 -1.657 -1.729
H -0.199 2.091 -0.559
H -2.842 1.150 0.913
H -2.299 1.271 -1.406

Product (Å), 19 kJ/mol from the start
N -1.008 1.956 1.545
C 0.086 1.785 1.033
C 1.070 1.096 0.471
S 2.270 1.742 -0.617
C 0.652 -0.397 0.620
C 1.323 -1.371 -0.348
O 0.391 -1.591 -1.432
C -0.799 -1.100 -1.024
C -0.818 -0.481 0.165
Si -2.073 0.684 0.860
H 0.797 -0.722 1.651
H 1.492 -2.333 0.135
H 2.250 -0.996 -0.774
H -1.602 -1.243 -1.733
H 1.579 1.680 -1.770
H -2.819 0.181 2.021
H -3.002 1.191 -0.164

Changing bonds at start, saddle and product (Å; atoms numbered as listed): Si10-H15 1.47, 1.94, 4.61; N1-Si10 3.78, 2.50, 1.80; S4-H15 4.67, 1.53, 1.35